Calculated reactions (gas phase, electronic energies; relative to separate molecules; ±0.9 kcal/mol)

reactant: CC(Br)[c:1]1ccnc[cH:2]1.[N+](#[CH:3])[O-:4]
product: C[C@@H](Br)[C@@:1]12C=CN=C[C@@H:2]1[CH:3]=N[O:4]2
bonds: formed C1–O4, C2–C3
barrier: 19.6 kcal/mol
reaction energy: -14.8 kcal/mol

reactant: CC(Br)c1c[cH:2]nc[cH:1]1.[O-][N+:4]#[CH:3]
product: C[C@@H](Br)C1=C[C@H:2]2N=C[C@@H:1]1[CH:3]=[N+:4]2[O-]
bonds: formed C1–C3, C2–N4
barrier: 37.3 kcal/mol
reaction energy: 1.1 kcal/mol